Isomers by computed energy, kJ/mol (gas phase, electronic energies; best shapes found)

isomer,energy
C=C=C(F)[C@H]1C[C@@H]1C,0
CC/C=C/CC#CF,45 ± 2
C=C1[C@@H]2[C@@H](CC)[C@]12F,68 ± 2
CC[C@H]1C(F)=C2C[C@@H]21,141 ± 2

---

isomer,energy
CC(C)(O)/N=C1/COC(=O)C1,0
CC(C)(O)N1[C@H]2CC(=O)O[C@H]21,54 ± 3
CC1(C)OC(=O)C[C@H]2[C@@H](O)N21,68 ± 3
CC(C)(O)N1[C@H]2C=C(O)O[C@H]21,161 ± 3

---

isomer,energy
N=C(/C=N/O)CON,0
NOC/C(N)=C\N=O,43 ± 2
NOCC(N)=C=NO,95 ± 2

---

isomer,energy
N=C=NC=C=O,0
O=C=CC1=NN1,154 ± 2
O=CC=C1N=N1,158 ± 2
O=C1C=C=NN1,187 ± 9